Calculated relative energies of isomers, kcal/mol (gas phase, no zero-point energy; best shapes found; ±0.6 kcal/mol)

C[C@@H]1C(=O)CN=C[C@H]1Cl < C[C@H]1C=NCC(=O)[C@@H]1Cl < C[C@H]1[C@H](Cl)C=N[C@@H]1C=O < CC1=C(O)CN=CC1Cl < C[C@@H]1C(O)=CN=C[C@H]1Cl < C/C=C(Cl)/C=N\CC=O < C[C@H]1C(Cl)=CN2C[C@]12O
0.0, 1.2, 3.9, 4.9, 7.3, 26.4, 26.9